Easiest reactions found, calculated (electronic energies, gas phase; relative to separate molecules; ±0.8 kcal/mol)

{
 "reactant": "C/N=C(\\Cl)C#N.C=C(C)CS",
 "reactions_kcal_mol": [
  {
   "product": "C=N[C@@](Cl)(C#N)C[C@H](C)CS",
   "barrier": 32.7,
   "reaction_energy": -17.9,
   "type": "addition"
  },
  {
   "product": "C=C(CS)CC(Cl)(C#N)NC",
   "barrier": 36.8,
   "reaction_energy": -19.4,
   "type": "addition"
  },
  {
   "product": "CN1C(Cl)=C=NCC1(C)CS",
   "barrier": 52.8,
   "reaction_energy": 22.7,
   "type": "[4+2] cycloaddition"
  }
 ]
}